Calculated reactions (gas phase, no zero-point energy; relative to separate molecules; closed-shell steps only)

# FC1(F)CNC1.O=NC1C=CO1
* O=N[C@@H]1OC[C@H]1[C@H]1NCC1(F)F, Ea = 246 ± 9 kJ/mol  (addition)
* O=N[C@@H](O)/C=C\[C@H]1NCC1(F)F, Ea = 358 ± 4 kJ/mol

* * *

# C/C=C(\CCC)N(C)CC
* C=C.CCC/C(CC)=N\C, Ea = 227 ± 3 kJ/mol  (loss of ethylene)
* CCC/C(=N\CC)C(C)C, Ea = 348 ± 3 kJ/mol  ([1,3] shift of a group)
* C/C=C\CCC.C/C=N\C, Ea = 397 ± 9 kJ/mol
* CCN(C)[C@@H]1CCC[C@@H]1C, Ea = 468 ± 3 kJ/mol

* * *

# NCN(S)CCC=O
* N=CN(S)CCCO, Ea = 191 ± 2 kJ/mol
* NCN1CCC(O)S1, Ea = 195 ± 2 kJ/mol
* NC[NH+]([S-])C/C=C\O, Ea = 221 ± 2 kJ/mol
* NC/[N+]([S-])=C/CC=O.[H][H], Ea = 221 ± 2 kJ/mol  (loss of hydrogen)
* C=N.O=CCCNS, Ea = 285 ± 9 kJ/mol
* NCN(S)C/C=C\O, Ea = 320 ± 2 kJ/mol  ([1,3] hydrogen shift)
* N[C@@H]1[C@H](O)CCN1S, Ea = 326 ± 2 kJ/mol

* * *

# CBN.CN1SN1C(N)N=O
* CB(N)NC(N=O)N1SN1C.[H][H], Ea = 176 ± 3 kJ/mol